Isomers by computed energy, kcal/mol (gas phase, no zero-point energy; best shapes found; machine-learned potential, ±0.6 kcal/mol)

C=C/C=C\C=S  0.0
C=C1[CH-][S+]=CC1  18.7
C=C=CCC=S  19.5
S/C=C/C1=CC1  33.8
S=CCC1=CC1  38.9
SC1CC12C=C2  55.2

---

NC(=O)C(N)(CO)CBr  0.0
N=C(O)C(N)(CO)CBr  14.7
N[C@@]1(CBr)CO[C@]1(N)O  25.4
N[C@@]1(O)N[C@]1(CO)CBr  37.8
NC(=O)C([NH3+])([CH-]Br)CO  56.8
[NH3+][C@@]1([O-])N[C@@]1(CO)CBr  57.7

---

CCC/C(C)=C/C(N)=O  0.0
CCC/C(C)=C/C(=N)O  11.9
CCCC(C)=C=C(N)O  39.8

---

CC(=O)C(C)CC=N  0.0
C=CNC(C)C(C)=O  8.5
C=CNO/C(C)=C\C  59.2